Easiest reactions found, calculated (gas phase, no zero-point energy; relative to the pair in contact; products in contact; ±0.8 kcal/mol)

**C=[N+]([O-])[O-].O=C=CCO**

| product | reaction energy (kcal/mol) | barrier (kcal/mol) | kind |
|---|---|---|---|
| C=[N+]([O-])O/C([O-])=C\CO | -1.6 | 3.8 | addition |

* * *

**COS(C)(=O)=O.[Br-]**

| product | reaction energy (kcal/mol) | barrier (kcal/mol) | kind |
|---|---|---|---|
| CBr.COS(=O)[O-] | 18.0 | 31.1 | substitution at carbon |
| COBr.CS(=O)[O-] | 64.9 | 72.8 | substitution at oxygen |

* * *

**CS(=O)(=O)OC[N+](=O)[O-].[N-]=[N+]=[N-]**

| product | reaction energy (kcal/mol) | barrier (kcal/mol) | kind |
|---|---|---|---|
| CS(=O)(=O)OC=[N+]([O-])[O-].[N-]=[N+]=N | 7.8 | 9.1 | hydrogen transfer between molecules |
| CS(=O)(=O)[O-].[N-]=[N+]=NC[N+](=O)[O-] | -28.0 | 44.3 | substitution at carbon |
| CS(=O)(=O)OCN=O.[N-]=NN=O | 45.0 | 52.5 | substitution at oxygen |

* * *

**C=CCCOS(C)(=O)=O.O=N[O-]**

| product | reaction energy (kcal/mol) | barrier (kcal/mol) | kind |
|---|---|---|---|
| C=CCCOS(=O)[O-].CON=O | 1.9 | 28.9 | substitution at carbon |